Calculated relative energies of isomers, kcal/mol (electronic energies, gas phase; best shapes found; ±0.5 kcal/mol)

isomer,energy
C[C@H]1[C@H](N)[C@@H](F)N[C@@H]1S,0.0
CC[C@H](N)[C@@H](F)NC=S,1.4
C[C@H]1[C@H](N)[C@@H](F)[NH2+][C@@H]1[S-],25.8

---

isomer,energy
C=C1OC(=O)CCC1(C)C,0.0
C=C1O[C@]2(C)C[C@@]1(C)CO2,12.6
C#CC(C)(C)COC(C)=O,28.5
C=C1OCC(C)(C)C(=C)O1,31.9
C#CC(C)(C)COC(=C)O,54.4
C#COCC(C)(C)C(C)=O,57.2
C#COCC(C)(C)C(=C)O,68.0
C#COC(=C)C(C)(C)CO,71.4

---

isomer,energy
FC1=NC(=S)N=CC1,0.0
C=C/N=C(/F)N=C=S,4.0
[C-]#[N+]C(C)(F)N=C=S,11.0
FC1(N=C=S)CC=N1,13.5
N#CSC1CC(F)=N1,15.3

---

isomer,energy
N=C/C=C/OC=O,0.0
O=CC1=CNOC1,37.9
C#CCNOC=O,55.1
OCO/C=C1C=N/1,60.5
C1=CNOCOC=1,84.1